Reactions found by calculation (gas phase, electronic energies; products apart, ions in contact)

reactant: CS[CH2:1][C:2](=O)[O:3][OH:4]
product: C[S+]=[CH2:1].O=[C:2]=[O:3].[OH-:4]
bonds: broken C1–C2, O3–O4
barrier: 37.8 ± 2.1 kcal/mol
reaction energy: 23.4 ± 2.1 kcal/mol

reactant: C[S:1]CC(=O)[O:2][OH:3]
product: C[S:1](CC(=O)[OH:2])=[O:3]
bonds: broken O2–O3, O3–H4; formed S1–O3, O2–H4
barrier: 45.2 ± 2.1 kcal/mol
reaction energy: -48.9 ± 0.5 kcal/mol

reactant: OOC([CH2:3][S:2][CH3:1])=[O:4]
product: OOC(=[CH2:3])[OH:4].[CH2:1]=[S:2]
bonds: broken C1–H5, S2–C3; formed O4–H5
barrier: 61.6 ± 0.5 kcal/mol
reaction energy: 52.3 ± 0.5 kcal/mol

reactant: CS[CH2:1]C(OO)=[O:2]
product: CS/[CH:1]=C(/OO)[OH:2]
bonds: broken C1–H3; formed O2–H3
barrier: 76.0 ± 0.5 kcal/mol
reaction energy: 23.1 ± 0.5 kcal/mol

reactant: OO[C:2](CS[CH3:1])=[O:3]
product: OO[C:2]1([OH:3])CS[CH2:1]1
bonds: broken C1–H4; formed C1–C2, O3–H4
barrier: 88.9 ± 0.5 kcal/mol
reaction energy: 19.8 ± 0.5 kcal/mol

reactant: C/N=C1\CSO[N:1]([OH:2])[NH:3]1
product: C/N=C(\CSO[N:1]=[O:2])[NH2:3]
bonds: broken N1–N3, O2–H4; formed N3–H4
barrier: 33.2 ± 0.6 kcal/mol
reaction energy: -28.8 ± 0.7 kcal/mol

reactant: C/[N:1]=C1\CSON(O)[NH:2]1
product: C[NH:1]C1=[N:2]N(O)OSC1
bonds: broken N2–H3; formed N1–H3
barrier: 39.1 ± 0.6 kcal/mol
reaction energy: -7.2 ± 0.6 kcal/mol